Calculated reactions and barriers (electronic energies, gas phase; relative to separate molecules; products apart, ions in contact; closed-shell steps only; machine-learned potential)

C[N:2](C)C.N#C/C=C\[SH:1]>>C[NH+:2](C)C.N#C/C=C\[S-:1]
broken S1-H3; formed H3-N2
ΔE = -11 ± 1 kcal/mol   barrier -4 ± 1 kcal/mol

---

C[N:4](C)[CH3:3].OC/C=C/[C:1]#[N:2]>>C[N:4](C)[C:1](/C=C/CO)=[N:2]\[CH3:3]
broken C3-N4; formed C1-N4, N2-C3
ΔE = -4 ± 1 kcal/mol   barrier 78 ± 1 kcal/mol

---

C[N:3](C)C.N#C/C=C\[N+:1](=O)[O-:2]>>C[N+:3](C)(C)[O-:2].N#C/C=C\[N:1]=O
broken N1-O2; formed O2-N3
ΔE = 33 ± 1 kcal/mol   barrier 53 ± 1 kcal/mol

---

CP(C)[CH3:3].N#CC/[CH:1]=[CH:2]/C#N>>CP(C)[CH2:3][CH:2](C#N)[CH2:1]CC#N
broken C3-H4; formed C1-H4, C2-C3
ΔE = -23 ± 1 kcal/mol   barrier 94 ± 1 kcal/mol

---

CP(C)[CH3:3].N#C/[CH:2]=[CH:1]\CO>>CP(C)[CH2:3][CH:1](CO)[CH2:2]C#N
broken C3-H4; formed C1-C3, C2-H4
ΔE = -24 ± 1 kcal/mol   barrier 78 ± 1 kcal/mol

CP(C)[CH3:3].OC/[CH:1]=C\C#[N:2]>>CP(C)[CH2:3][CH:1](C=C=[NH:2])CO
broken C3-H4; formed C1-C3, N2-H4
ΔE = 3 ± 1 kcal/mol   barrier 83 ± 1 kcal/mol

---

CP(C)[CH3:3].CS(/C=[CH:1]/C#N)=[O:2]>>CP(C)[CH2:3][CH:1](C#N)[CH-][S+](C)[OH:2]
broken C3-H4; formed C1-C3, O2-H4
ΔE = 4 ± 1 kcal/mol   barrier 65 ± 1 kcal/mol

CP(C)[CH3:3].CS(=O)/[CH:1]=C/C#[N:2]>>CP(C)[CH2:3][CH:1](C=C=[NH:2])S(C)=O
broken C3-H4; formed C1-C3, N2-H4
ΔE = 0 ± 1 kcal/mol   barrier 79 ± 2 kcal/mol